Calculated barriers for different R in [R]NC(CF)C(=O)O (loss of carbon dioxide) (gas phase, electronic energies; products apart; closed-shell steps only; lowest routes found; ±0.7 kcal/mol)

R = dimethylamino: CN(C)NC(CF)C(=O)O → CN(C)NCCF.O=C=O

| R | barrier (kcal/mol) | reaction energy (kcal/mol) |
|---|---|---|
| H | 78 | -5 |
| cyanomethyl | 78 | -6 |
| acetamido | 79 | -6 |
| dimethylamino | 80 | -2 |
| carbamoyl | 84 | -5 |
| 2-hydroxyethyl | 69 | -5 |